Lowest calculated barriers found (electronic energies, gas phase; products apart; ±3 kJ/mol)

NCN(N)C1=C(CF)CCC1
* C=N.N/N=C1\CCCC1CF, ΔE 44 kJ/mol, barrier 173 kJ/mol
* C=N.N/N=C1/CCCC1CF, ΔE 51 kJ/mol, barrier 187 kJ/mol
NCCC(N)(O)C(=O)O
* N.NCCC(=O)C(=O)O, ΔE 60 kJ/mol, barrier 168 kJ/mol
* NC1(O)CCNC1=O.O, ΔE -5 kJ/mol, barrier 193 kJ/mol
* NCCC(N)=O.O.[C-]#[O+], ΔE 37 kJ/mol, barrier 226 kJ/mol
* N=C(CCN)C(=O)O.O, ΔE 59 kJ/mol, barrier 249 kJ/mol
* NC1(O)CCNC1(O)O, ΔE 13 kJ/mol, barrier 256 kJ/mol
* C=CC(N)(O)C(=O)O.N, ΔE 79 kJ/mol, barrier 282 kJ/mol